Isomers, calculated energies in eV (gas phase, no zero-point energy; best shapes found; from a machine-learned potential, ±0.02 eV)

COC/C(SS)=C(/F)C=O  0.00
COCC(=S=S)C(F)C=O  0.32
COCC1(SS)OC=C1F  1.27

---

CCCS/C(C)=P\N  0.00
CCCSC1CP1N  0.26
C=C(PN)SCCC  0.34
CCCSC1(C)NP1  0.80
CCCSC(C)=[PH]=N  1.30
C=C([P-][NH3+])SCCC  1.60
C=C([P-]N)[SH+]CCC  2.71

---

CC(=N)C=C=C=C=N  0.00
CC1=CC(=C=C=N)N1  0.52
CC1=CC(C=C=N)=N1  0.81

---

Cl[C@H]1COC2=CC[C@@H](Cl)[C@@]21Cl  0.00
C=C(Cl)C1=C(CCl)C(Cl)CO1  0.32
C=C=C1OC[C@H](Cl)[C@@]1(Cl)CCl  1.19

---

COC(=O)C(C)C(=O)S  0.00
COC(=O)C(C)C(O)=S  0.09
CO[C@]1(O)SC(=O)[C@H]1C  0.67

---

C[C@H]1NB[C@H]1[C@H](C)F  0.00
B/C(=C(/C)N)C(C)F  0.98
BCC(=N)CC(C)F  1.19
B[C@H](C(C)=N)[C@H](C)F  1.39
B[C@H](C(=C)N)[C@H](C)F  1.55